Computed barriers for different R in [R]C(C=C)CCC=C (gas phase, electronic energies; lowest routes found; from a machine-learned potential)

R = chloro: C=CCCC(Cl)C=C → ClC1=CCCCCC1

R,barrier / kcal/mol,reaction energy / kcal/mol
carboxymethyl,49.6 ± 0.5,-19.1 ± 0.4
carboxy,45.4 ± 0.4,-23.3 ± 0.4
2-hydroxyethyl,48.2 ± 0.4,-21.5 ± 0.4
methyl,49.1 ± 0.3,-20.1 ± 0.3
chloromethyl,48.3 ± 0.6,-21.4 ± 0.6
cyclopropyl,48.8 ± 0.4,-20.4 ± 0.4
amino,49.3 ± 0.6,-23.9 ± 0.6
ethyl,49.1 ± 0.4,-20.3 ± 0.4
difluoromethyl,49.3 ± 0.7,-19.9 ± 0.7
chloro,51.3 ± 0.6,-18.6 ± 0.6
vinyl,48.7 ± 0.4,-24.1 ± 0.4